Calculated reactions, lowest barriers found (gas phase, no zero-point energy; reactants and products apart; closed-shell steps only)

C=[N+](C)[O-].CCCC(=O)OO

| product | reaction energy (kcal/mol) | barrier (kcal/mol) | kind |
|---|---|---|---|
| CCCC1(OO)OCN(C)O1 | -6.6 ± 0.8 | 17.1 ± 0.8 | [3+2] cycloaddition |
| C=NO.CCCC(=O)OOC | -0.2 ± 0.8 | 66.1 ± 0.8 |  |

* * *

O=C1CC(=O)C1

| product | reaction energy (kcal/mol) | barrier (kcal/mol) | kind |
|---|---|---|---|
| C=C=O.C=C=O | 23.3 ± 0.2 | 44.2 ± 0.2 | retro-[2+2] cycloaddition |
| O=C1C=C(O)C1 | 4.8 ± 0.3 | 74.5 ± 0.3 |  |
| CC(=O)C=C=O | -9.3 ± 0.2 | 78.2 ± 0.3 |  |

* * *

CC1(F)CN1N.OC12CN1[SiH2]2

| product | reaction energy (kcal/mol) | barrier (kcal/mol) | kind |
|---|---|---|---|
| CC1(F)CN1N.O=C1CN[SiH2]1 | -38.6 ± 0.8 | 4.5 ± 0.8 |  |
| C=N[SiH2]C=O.CC1(F)CN1N | -29.9 ± 0.8 | 23.4 ± 0.8 |  |

* * *

C=C(CCCN)C(C)(F)S

| product | reaction energy (kcal/mol) | barrier (kcal/mol) | kind |
|---|---|---|---|
| C=C(CCCN)C(C)=S.F | 7.5 ± 0.7 | 43.3 ± 0.7 | loss of hydrogen fluoride |
| C=CCCCN.CC(F)=S | 18.1 ± 0.7 | 78.3 ± 0.7 |  |
| C=CC(=C)C(C)(F)S.CN | 24.2 ± 0.7 | 84.1 ± 2.1 | loss of methylamine |
| C[C@@](F)(S)[C@@H]1CC[C@@H](N)C1 | -18.1 ± 0.7 | 98.7 ± 0.7 |  |

* * *

C#C/C(=N/CC(=C)C)SC

| product | reaction energy (kcal/mol) | barrier (kcal/mol) | kind |
|---|---|---|---|
| C=C=C=NCC(=C)C.C=S | 37.5 ± 0.7 | 47.3 ± 0.7 |  |
| C#C/C(=N/C=C(C)C)SC | -6.8 ± 0.7 | 75.7 ± 0.7 | [1,3] hydrogen shift |

* * *

O=C[C@@H](C[C@H]1CO1)OC(F)(F)F

| product | reaction energy (kcal/mol) | barrier (kcal/mol) | kind |
|---|---|---|---|
| CC(=O)CC(C=O)OC(F)(F)F | -30.1 ± 0.8 | 63.6 ± 2.2 |  |

* * *

CO[C@@H]1NN(C)[C@H]1C

| product | reaction energy (kcal/mol) | barrier (kcal/mol) | kind |
|---|---|---|---|
| CC1C=NN1C.CO | 13.2 ± 0.6 | 61.9 ± 0.6 | loss of methanol |
| CNN(C)C(C)C=O | -15.1 ± 0.6 | 68.2 ± 0.6 |  |

* * *

C=CCSCO.C=NC(=S)C#N

| product | reaction energy (kcal/mol) | barrier (kcal/mol) | kind |
|---|---|---|---|
| N#CC1=NCCC(CSCO)S1 | -45.8 ± 0.8 | 9.3 ± 0.8 | [4+2] cycloaddition |
| C=NC(C#N)SC/C=C/SCO | -17.6 ± 0.8 | 18.9 ± 0.8 | addition |
| C=NC1=C=NC(CSCO)CS1 | 7.1 ± 0.9 | 27.0 ± 0.8 | [4+2] cycloaddition |
| C/N=C(/C#N)S/C=C\CSCO | -22.9 ± 0.8 | 28.3 ± 0.8 | addition |
| C=NC(=S)/C=N/C/C=C\SCO | -7.7 ± 0.8 | 40.4 ± 0.8 | addition |
| C=CCSCOSC(=C=N)N=C | 19.7 ± 0.8 | 52.8 ± 0.8 | addition |

* * *

C=C1[C@@H](O)C(=O)[C@@H]1ON

| product | reaction energy (kcal/mol) | barrier (kcal/mol) | kind |
|---|---|---|---|
| C=C1[C@@H](ON)[C@@]1(O)C=O | 11.8 ± 0.7 | 43.4 ± 0.7 |  |
| C=C1C(=O)C(=O)C1O.N | -34.1 ± 0.6 | 49.5 ± 0.6 | loss of ammonia |

* * *

CC(C=O)N(C)C

| product | reaction energy (kcal/mol) | barrier (kcal/mol) | kind |
|---|---|---|---|
| CC([C-]=O)[NH+](C)C | 54.6 ± 0.6 | 55.7 ± 0.5 | [1,3] hydrogen shift |
| C/C=C/O.C=NC | 22.1 ± 0.5 | 62.1 ± 0.5 |  |
| C=CC=O.CNC | 18.9 ± 0.5 | 66.2 ± 0.5 | loss of dimethylamine |
| C/C(=C\O)N(C)C | 6.7 ± 0.5 | 73.6 ± 0.5 | [1,3] hydrogen shift |
| [CH2-][NH+](C)C(C)C=O | 60.6 ± 0.5 | 80.2 ± 0.5 | [1,2] hydrogen shift |
| C[C@@H]1[C@@H](O)CN1C | 7.5 ± 0.5 | 87.2 ± 0.5 |  |

* * *

COC(=O)CC(C=O)C1CCC1

| product | reaction energy (kcal/mol) | barrier (kcal/mol) | kind |
|---|---|---|---|
| COC1(O)CC(C2CCC2)=CO1 | 16.5 ± 0.5 | 48.7 ± 0.5 |  |
| C1=CCC1.COC(=O)C/C=C/O | 38.8 ± 0.5 | 65.8 ± 0.5 |  |
| C=C.C=CC(C=O)CC(=O)OC | 23.7 ± 0.5 | 70.8 ± 2.1 | retro-[2+2] cycloaddition |
| C=O.COC(=O)CC=C1CCC1 | 32.6 ± 0.5 | 72.9 ± 0.5 | loss of formaldehyde |
| C=O.O=CC(C[C]O)C1CCC1 | 90.8 ± 0.5 | 108.0 ± 0.5 | loss of formaldehyde |

* * *

CCNC1=CC1.N#CCC=N

| product | reaction energy (kcal/mol) | barrier (kcal/mol) | kind |
|---|---|---|---|
| CC/N=C1/C[C@@H]1[C@@H](N)CC#N | -37.9 ± 0.8 | 28.1 ± 0.8 | addition |
| CCNC1(NCCC#N)C=C1 | -15.1 ± 0.8 | 31.4 ± 0.8 | addition |